Calculated reaction energies (gas phase, electronic energies; reactants and products apart; closed-shell steps only; from a machine-learned potential)

Start: O=C1OC2ONB12

| product | reaction energy (kcal/mol) |
|---|---|
| [O+]#C[B-]12NOC1O2 | -9.3 ± 0.7 |
| O=C[B-]1(C#[O+])NO1 | -36.1 ± 0.5 |

Start: CCC1=CCC1=C=O

| product | reaction energy (kcal/mol) |
|---|---|
| C=CC(=C=C=O)CC | 1.2 ± 0.3 |
| CCC1=CC=C1C=O | 26.3 ± 0.3 |
| CC[C@@]12C=C[C@@H]1C2=O | 22.4 ± 0.3 |
| CC=C=CCC=C=O | 4.8 ± 0.3 |
| O=C=C1CCC12CC2 | 8.7 ± 0.3 |

Start: CC#CC#COC(C)=S

| product | reaction energy (kcal/mol) |
|---|---|
| C=C=S.CC#CC=C=O | 0.4 ± 0.6 |
| CC#CC(=C=O)C(C)=S | -36.2 ± 0.6 |
| C=C([S-])[O+]=C=CC#CC | 50.4 ± 2.1 |
| C=C=C=C=COC(C)=S | 6.5 ± 0.6 |

Start: C[C@@H]([C@@H](CN)CO)N(C)N

| product | reaction energy (kcal/mol) |
|---|---|
| C=C(CN)C(C)N(C)N.O | 10.1 ± 0.7 |
| C/N=C(\C)C(CN)CO.N | -17.9 ± 0.7 |

Start: C=C/C(C)=N\C1=CC1

| product | reaction energy (kcal/mol) |
|---|---|
| C=C[C]/N=C(/C)C=C | -6.5 ± 0.6 |
| C=C[C]/N=C(\C)C=C | -7.9 ± 0.6 |
| CC1=CCC2CC2=N1 | -21.8 ± 0.6 |
| C=C=C(C)N=C1CC1 | 2.4 ± 0.6 |
| C=CC(C)N=C1C=C1 | 6.1 ± 0.6 |

Start: N#CC1=C(Cl)OC1

| product | reaction energy (kcal/mol) |
|---|---|
| C=C(C#N)C(=O)Cl | -29.7 ± 0.5 |
| N#CC1[CH-][O+]=C1Cl | 49.9 ± 2.1 |

Start: COCC(S)=C=O

| product | reaction energy (kcal/mol) |
|---|---|
| C=C(S)C(=O)OC | -26.2 ± 0.5 |
| COCC1SC1=O | -2.0 ± 0.5 |
| C=C(S)C=O.C=O | 5.2 ± 0.5 |
| COCC(=S)C=O | 0.5 ± 0.5 |
| COCC([S-])=C=[OH+] | 48.4 ± 0.5 |
| CC1(S)COC1=O | -26.8 ± 0.5 |

Start: C=C1[SH+][BH2-]C(CC)C1=N

| product | reaction energy (kcal/mol) |
|---|---|
| BSC(=C)C(=N)CCC | -10.3 ± 0.6 |
| CCC1[BH2-][S+]2CC2C1=N | -3.8 ± 0.7 |
| CCC1[BH2-][S+]=C(C)C1=N | -11.8 ± 0.6 |

Start: C=NC(C)(N)O.N=N[SiH2]C=O

| product | reaction energy (kcal/mol) |
|---|---|
| C=NC(C)(N)O[SiH2]N=N.C=O | -31.9 ± 0.8 |

Start: CPOCC(O)N(C)C(C)=O

| product | reaction energy (kcal/mol) |
|---|---|
| C/N=C(/C)O.CPOCC=O | 30.2 ± 0.8 |
| CNC(C)=O.CPOCC=O | 15.7 ± 0.8 |
| CPOC[C@@H]1O[C@@](C)(O)N1C | 26.4 ± 0.8 |
| CPO/C=C/N(C)C(C)=O.O | 15.1 ± 0.8 |
| C=C([O-])[NH+](C)C(O)COPC | 36.2 ± 0.8 |
| CC(=O)N(C)C=O.COPC | 6.7 ± 0.8 |

Start: CS[C@@H](C)CC#C[C@H](C)F

| product | reaction energy (kcal/mol) |
|---|---|
| C=C=CC(C)F.C=CSC | 23.6 ± 0.7 |
| C=CC#CCC(C)SC.F | 11.5 ± 0.7 |
| CC=C=C=CC(C)SC.F | 18.6 ± 0.8 |
| C/C=C/C#CC(C)F.CS | 20.8 ± 0.7 |

Start: C/N=N/C1=CS1

| product | reaction energy (kcal/mol) |
|---|---|
| CN=[N+]=C=C[S-] | -15.6 ± 0.5 |
| C[N+]1=NC([S-])=C1 | -6.7 ± 0.4 |
| C/N=N/C=C=S | -30.5 ± 0.4 |